Addition, calculated barrier (gas phase, electronic energies; relative to separate molecules; closed-shell steps only; from a machine-learned potential, ±3 kJ/mol)

barrier in kJ/mol
O=CCC(=O)O.[CH2-][S+](C)C | C[S+](C)CC([O-])(O)CC=O | 28
C1=CNCCC1.C=CCCl | CC(CCl)N1C=CCCC1 | 222
C#CC(C)SC.C/C(Br)=C/CN | CS[C@@H](C)/C=C/[C@](C)(Br)/C=C/N | 150
C=C=CNN.OC(S)=C=S | C=CC(NN)C(=S)C(O)=S | 27
COC(N)C#N.NCC(N)=C=S | COC(N)C(=N)C(=S)C(=N)CN | 132
C=C=C1SC1=S.CC(=O)C(C)O | C=C(CC(=O)C(C)O)C1=C(S)S1 | 261